Lowest calculated barriers found (gas phase, no zero-point energy; reactants and products apart; closed-shell steps only; machine-learned potential)

From C=CC[C@H]1CC[C@H]([C@@H]2CO2)CC1
→ C=CCC1CCC(=CCO)CC1: ΔE = -43 ± 2 kJ/mol, barrier 265 ± 2 kJ/mol
→ C=CC[C@H]1CC[C@H](CC=O)CC1: ΔE = -89 ± 2 kJ/mol, barrier 280 ± 9 kJ/mol
→ C=CC[C@H]1CC[C@H](C(C)=O)CC1: ΔE = -114 ± 2 kJ/mol, barrier 285 ± 9 kJ/mol

---

From C=C(C=S)SC.CC(=O)C(C)C
→ CSC1=CSOC(C)(C(C)C)C1: ΔE = -45 ± 4 kJ/mol, barrier 115 ± 4 kJ/mol
→ CSC(C)(C=S)C(C)(C)C(C)=O: ΔE = -73 ± 4 kJ/mol, barrier 128 ± 9 kJ/mol
→ C=C(SC)C(=S)C(C)(O)C(C)C: ΔE = -39 ± 4 kJ/mol, barrier 306 ± 9 kJ/mol
→ COC(C)(CC(=S)C=S)C(C)C: ΔE = 7 ± 4 kJ/mol, barrier 327 ± 9 kJ/mol

---

From CC1=C(N)ON=N1.CC1=CON1C#N
→ CC1=NN2O[C@@]1(N)[C@]1(C)[C@H]2ON1C#N: ΔE = -12 ± 4 kJ/mol, barrier 115 ± 4 kJ/mol
→ CC1=CON1C(=N)C1(C)N=NOC1=N: ΔE = -41 ± 4 kJ/mol, barrier 142 ± 4 kJ/mol

---

From CNC1=NCON1
→ CNc1ncon1.[H][H]: ΔE = 14 ± 2 kJ/mol, barrier 220 ± 2 kJ/mol
→ CNC1=NC[OH+][N-]1: ΔE = 159 ± 2 kJ/mol, barrier 228 ± 2 kJ/mol
→ C/N=C1/NCON1: ΔE = 29 ± 2 kJ/mol, barrier 246 ± 2 kJ/mol
→ CN1CONC1=N: ΔE = 11 ± 2 kJ/mol, barrier 357 ± 2 kJ/mol

---

From NOC(O)CN=O
→ C=NO.NOC=O: ΔE = -42 ± 2 kJ/mol, barrier 119 ± 2 kJ/mol
→ NO/C=C/N=O.O: ΔE = 55 ± 2 kJ/mol, barrier 247 ± 2 kJ/mol
→ NOC(O)/C=N/O: ΔE = -60 ± 2 kJ/mol, barrier 263 ± 2 kJ/mol
→ NO/C=C\N=O.O: ΔE = 68 ± 2 kJ/mol, barrier 263 ± 2 kJ/mol
→ NO.O=CCN=O: ΔE = 75 ± 2 kJ/mol, barrier 264 ± 2 kJ/mol
→ N.O=NCC(=O)O: ΔE = -188 ± 2 kJ/mol, barrier 320 ± 2 kJ/mol

---

From CC1=CSC1CCCBr
→ C/C(C=S)=C\CCCBr: ΔE = -13 ± 3 kJ/mol, barrier 111 ± 3 kJ/mol
→ C=CCBr.CC1=CSC1: ΔE = 116 ± 3 kJ/mol, barrier 265 ± 3 kJ/mol
→ C#CC.S=CCCCBr: ΔE = 164 ± 3 kJ/mol, barrier 335 ± 9 kJ/mol

---

From C[C@@H](Br)C(=O)[C@@H]1O[C@H]1F
→ CC(Br)C(=O)CC(=O)F: ΔE = -158 ± 3 kJ/mol, barrier 235 ± 9 kJ/mol

---

From N[C@@]12CC[C@@](N)(C1)NC2
→ N=C1CCC(N)(CN)C1: ΔE = 11 ± 3 kJ/mol, barrier 245 ± 3 kJ/mol
→ CCC1(N)CN=C(N)C1: ΔE = -22 ± 3 kJ/mol, barrier 326 ± 3 kJ/mol
→ CCC1(N)CNC(=N)C1: ΔE = -14 ± 3 kJ/mol, barrier 331 ± 3 kJ/mol
→ CC1(N)CCC(=N)NC1: ΔE = -31 ± 3 kJ/mol, barrier 344 ± 3 kJ/mol
→ CCC1(N)CC(=N)CN1: ΔE = 23 ± 3 kJ/mol, barrier 398 ± 3 kJ/mol
→ CNC1(N)CCC(=N)C1: ΔE = 31 ± 3 kJ/mol, barrier 399 ± 3 kJ/mol